Calculated reactions, lowest barriers found (gas phase, no zero-point energy; products apart; closed-shell steps only; from a machine-learned potential)

product, barrier, reaction energy (kcal/mol)

# C[C@H]1C=NN(C)[C@]1(O)ON
CC1C=NN(C)C1=O.NO	30.8 ± 0.7	-2.7 ± 0.7
CN/N=C\C(C)C(=O)ON	31.9 ± 0.7	-2.3 ± 0.7
CC(/C=N\N(C)N)C(=O)O	51.6 ± 0.8	-21.7 ± 0.7
C/N=N/[C@@H](N)[C@H](C)C(=O)O	53.0 ± 2.1	-44.7 ± 0.7
C/C=C/NN(C)C(=O)ON	72.1 ± 0.7	0.6 ± 0.7
CC/C=N\N(C)C(=O)ON	81.6 ± 0.7	-4.0 ± 0.7


# C/C(S)=C(\C)C(C)F
C/C=C(\C)C(C)=S.F	29.9 ± 0.6	7.6 ± 0.6  (loss of hydrogen fluoride)
CC(=S)/C(C)=C(\C)F.[H][H]	55.4 ± 0.6	30.8 ± 0.6  (loss of hydrogen)
CC(=S)[C@H](C)[C@H](C)F	56.9 ± 0.6	-3.0 ± 0.6
C.CC(=S)/C(C)=C/F	65.1 ± 0.6	16.2 ± 0.6  (loss of methane)
C.CC(=S)/C(C)=C\F	72.7 ± 0.6	18.2 ± 0.6  (loss of methane)


# CCCC(C)(CC)CO
C=O.CCCC(C)CC	90.6 ± 0.4	19.4 ± 0.4  (loss of formaldehyde)
C.CC/C=C(\CC)CO	116.0 ± 0.4	18.7 ± 0.4  (loss of methane)


# CC1(/C=C/C[SiH3])CC1
C=CC(C)/C=C/C[SiH3]	60.5 ± 0.6	-3.9 ± 0.6
C=C/C(C)=C\CC[SiH3]	61.6 ± 2.1	-7.5 ± 0.6
CC/C(C)=C/C=C/[SiH3]	83.7 ± 0.6	-11.2 ± 0.6


# CC/C(Br)=C(\C)N(C)CC
Br.CC=C=C(C)N(C)CC	63.9 ± 0.7	28.9 ± 0.8  (loss of hydrogen bromide)
C=C.CC/C(Br)=C(\C)NC	72.6 ± 0.7	16.0 ± 0.7  (loss of ethylene)
C.C=C(Br)C(=C)N(C)CC	81.0 ± 2.1	17.9 ± 0.7  (loss of methane)


# CN(C)OC#CC#COCO
C=O.CN(C)OC#CC=C=O	24.6 ± 0.8	-11.0 ± 0.8  (loss of formaldehyde)
C=O.CN(C)OC#CC#CO	47.9 ± 0.8	16.8 ± 0.8  (loss of formaldehyde)